Lowest calculated barriers found (gas phase, no zero-point energy; reactants and products apart; closed-shell steps only)

**C[C@]1(N)OCO[C@H]1N**

| product | barrier (kcal/mol) | reaction energy (kcal/mol) | kind |
|---|---|---|---|
| CC(=N)C(N)OCO | 48.5 ± 0.6 | 10.1 ± 0.6 |  |
| CC(N)(C=N)OCO | 57.4 ± 0.6 | 10.9 ± 0.6 |  |
| C[C-]([NH3+])OCOC=N | 73.8 ± 0.6 | 69.4 ± 0.6 |  |
| C.N=C1OCOC1N | 92.5 ± 2.1 | 14.3 ± 0.6 | loss of methane |

**C/C=C1\C(=C/O)NCC1C**

| product | barrier (kcal/mol) | reaction energy (kcal/mol) | kind |
|---|---|---|---|
| C=CC1=C(CO)NCC1C | 38.0 ± 0.7 | -3.8 ± 0.7 | [1,5] hydrogen shift |
| C/C=C1/[C@H](C)CN[C@@]12CO2 | 62.7 ± 0.8 | 10.5 ± 0.7 |  |
| C/C=C1\C(=C/O)[NH2+]C[C-]1C | 78.1 ± 0.7 | 66.8 ± 0.7 | hydrogen shift |

**CC1CC(F)=C/C1=N\O**

| product | barrier (kcal/mol) | reaction energy (kcal/mol) | kind |
|---|---|---|---|
| CC1CC(F)=C/C1=[NH+]\[O-] | 56.6 ± 0.6 | 12.9 ± 0.6 | [1,2] hydrogen shift |
| C[C@H]1CC(F)=C[C@@H]1N=O | 84.9 ± 0.7 | 21.6 ± 0.6 | [1,3] hydrogen shift |
| CC1C=C(F)C=C1NO | 89.5 ± 0.7 | 16.1 ± 0.6 | [1,5] hydrogen shift |
| CC1C=C=C/C1=N\O.F | 112.0 ± 0.6 | 76.4 ± 2.1 | loss of hydrogen fluoride |

**C=CCC(=C)CNC**

| product | barrier (kcal/mol) | reaction energy (kcal/mol) | kind |
|---|---|---|---|
| C=C1CC(C)N(C)C1 | 52.5 ± 0.6 | -16.9 ± 0.6 |  |
| C=CCC(=C)C.C=N | 56.7 ± 0.6 | 14.1 ± 0.6 |  |
| CNC=C1CCCC1 | 61.3 ± 2.1 | -20.7 ± 0.6 |  |
| CNC[C@]12CC[C@H]1C2 | 67.0 ± 2.1 | 10.4 ± 0.6 |  |
| CNCC1C=CCC1 | 68.4 ± 2.1 | -16.7 ± 0.6 |  |
| C#CCNC.C=CC | 71.3 ± 0.6 | 36.5 ± 0.6 | loss of propene |
| C#C.C=C(C)CNC | 71.5 ± 0.6 | 37.2 ± 0.6 | loss of acetylene |

**C/C=C(/O)CON**

| product | barrier (kcal/mol) | reaction energy (kcal/mol) | kind |
|---|---|---|---|
| C=C(O)CC.N=O | 46.3 ± 0.6 | 21.2 ± 0.5 |  |

**C[C@]12C[C@H]1C(C#N)=N2**

| product | barrier (kcal/mol) | reaction energy (kcal/mol) | kind |
|---|---|---|---|
| CC1=NC(C#N)=CC1 | 25.7 ± 0.6 | -48.3 ± 0.6 | ring opening |
| CC1=N[C@]2(C#N)C[C@H]12 | 29.9 ± 0.6 | -3.7 ± 0.6 | [1,3] shift of a group |
| Cc1ccc(C#N)[nH]1 | 65.0 ± 0.6 | -64.5 ± 0.6 |  |

**C/C=C(/O)P.COC1(Cl)NS1**

| product | barrier (kcal/mol) | reaction energy (kcal/mol) | kind |
|---|---|---|---|
| CC[C@](O)(P)N1S[C@@]1(Cl)OC | 41.2 ± 0.8 | -18.7 ± 0.8 | addition |

**CB(N)O.CCC(=[NH2+])[BH2-]S**

| product | barrier (kcal/mol) | reaction energy (kcal/mol) | kind |
|---|---|---|---|
| CCC(C)([BH2-]S)[NH2+]B(N)O | 49.2 ± 0.7 | -16.7 ± 0.7 |  |
| C.CC(B(N)O)C(=[NH2+])[BH2-]S | 72.2 ± 0.7 | -3.5 ± 0.7 |  |
| CC.NB(O)CC(=[NH2+])[BH2-]S | 75.6 ± 0.7 | -4.2 ± 0.7 |  |

**C#CC1CN(C)C1**

| product | barrier (kcal/mol) | reaction energy (kcal/mol) | kind |
|---|---|---|---|
| C[N+]12C=[C-]C(C1)C2 | 51.7 ± 0.5 | 51.2 ± 0.5 | ring closure (ring of 5) |
| C#CC=C.C=NC | 51.9 ± 2.1 | 12.9 ± 0.5 | retro-[2+2] cycloaddition |

**CCCC(C)[Si](C)(C)OC**

| product | barrier (kcal/mol) | reaction energy (kcal/mol) | kind |
|---|---|---|---|
| C=CCCC.CO[SiH](C)C | 87.0 ± 0.7 | 30.7 ± 0.7 |  |
| C=[Si](C)OC.CCCCC | 89.5 ± 0.7 | 50.9 ± 0.7 |  |
| C.CCC/C(C)=[Si](\C)OC | 92.0 ± 0.7 | 52.5 ± 0.7 | loss of methane |
| C=C.CO[Si](C)(C)C(C)C | 93.0 ± 2.1 | 25.1 ± 0.7 | loss of ethylene |
| C.C=CCCC.C[Si](C)=O | 94.0 ± 0.7 | 45.9 ± 0.7 |  |

**C=C(C)C(C)(C)N(C)O**

| product | barrier (kcal/mol) | reaction energy (kcal/mol) | kind |
|---|---|---|---|
| C=NO.CC(C)=C(C)C | 46.2 ± 0.7 | 7.7 ± 0.6 |  |
| CC(C)=C(C)C.CN=O | 47.9 ± 0.6 | 20.6 ± 0.6 |  |
| C=NC(C)(C)C(=C)C.O | 58.3 ± 0.6 | -22.8 ± 0.6 | loss of water |

**CC1C(=S)C=CN1S**

| product | barrier (kcal/mol) | reaction energy (kcal/mol) | kind |
|---|---|---|---|
| C/C=C([S-])\C=C/N=[SH+] | 55.2 ± 2.1 | 52.5 ± 2.1 | ring opening |
| Cc1c(S)ccn1S | 55.4 ± 0.6 | -7.3 ± 0.6 | [1,3] hydrogen shift |
| C[C@H]1C(=S)C[C@@H]2SN12 | 58.8 ± 0.6 | 11.5 ± 0.6 |  |
| C[C@H]1C(S)=C[C@@H]2SN12 | 61.3 ± 0.6 | 14.5 ± 0.6 |  |
| CC1C([S-])=CC[N+]1=S | 62.5 ± 2.1 | 28.9 ± 2.1 | [1,3] hydrogen shift |
| C=CC(=S)C/C=N/S | 83.2 ± 0.6 | 21.3 ± 0.6 |  |